Computed reactions, easiest found (gas phase, electronic energies; products apart, ions in contact; closed-shell steps only; machine-learned potential)

# CCN=C=C(F)SC[SiH2]C

| product | reaction energy (kcal/mol) | barrier (kcal/mol) | kind |
|---|---|---|---|
| C=C.C[SiH2]CSC(F)C#N | -3.6 ± 0.7 | 39.3 ± 0.7 | loss of ethylene |
| C=[SiH]C.CC/N=C\C(F)=S | 26.3 ± 0.7 | 43.7 ± 0.7 |  |
| CCN1C=C(F)SC[SiH]1C | -49.8 ± 0.7 | 48.2 ± 0.8 |  |
| CCN=C=CSC[SiH](C)F | -60.6 ± 0.7 | 61.3 ± 2.1 |  |
| CCN=C=C(F)S[SiH](C)C | -25.9 ± 0.7 | 70.7 ± 0.7 |  |

* * *

# CC(O)S(C)(=O)=[OH+]

| product | reaction energy (kcal/mol) | barrier (kcal/mol) | kind |
|---|---|---|---|
| CC=O.C[S+](O)O | -11.6 ± 0.5 | 14.2 ± 0.5 | loss of acetaldehyde |
| C=S(O)(=[OH+])C(C)O | 43.1 ± 0.5 | 67.0 ± 0.5 | [1,3] hydrogen shift |
| CC(C)S(=O)(O)=[OH+] | -6.3 ± 0.5 | 87.0 ± 0.5 |  |

* * *

# C#C/N=C/S

| product | reaction energy (kcal/mol) | barrier (kcal/mol) | kind |
|---|---|---|---|
| C#CNC=S | -6.4 ± 0.3 | 29.5 ± 0.4 | [1,3] hydrogen shift |

* * *

# ClC1OCO1

| product | reaction energy (kcal/mol) | barrier (kcal/mol) | kind |
|---|---|---|---|
| C=O.O=CCl | -4.7 ± 0.3 | 40.3 ± 0.4 | retro-[2+2] cycloaddition |
| ClC1=[O+][CH-]O1.[H][H] | 72.7 ± 0.4 | 86.8 ± 0.3 | loss of hydrogen |

* * *

# C=C=C(C)SC(=S)C(C)S

| product | reaction energy (kcal/mol) | barrier (kcal/mol) | kind |
|---|---|---|---|
| C=C=C(C)S/C(S)=C(/C)S | 5.8 ± 0.7 | 59.0 ± 0.7 | [1,3] hydrogen shift |
| C#C[C@@]1(C)S[C@H]([C@H](C)S)S1 | 7.8 ± 0.7 | 62.4 ± 0.7 |  |
| C=C=C(C)S[C@]1(S)S[C@H]1C | 7.9 ± 0.7 | 82.8 ± 0.8 |  |

* * *

# CC(C)C(=C=S)C#N

| product | reaction energy (kcal/mol) | barrier (kcal/mol) | kind |
|---|---|---|---|
| C[C@H]1C[C@@]1(C#N)C=S | 5.9 ± 0.6 | 52.2 ± 2.1 |  |
| C=CC.N#CC#CS | 41.5 ± 0.6 | 54.2 ± 0.6 | loss of propene |
| C=CC.N=C=C=C=S | 42.5 ± 0.6 | 65.2 ± 0.6 | loss of propene |
| CC1C[SH+][C-]=C1C#N | 46.4 ± 0.6 | 74.0 ± 2.1 |  |
| CC(C)SC#CC#N | 13.1 ± 0.6 | 74.8 ± 0.6 | [1,3] shift of a group |
| C/C=C(\C#N)C(C)=S | -7.8 ± 0.6 | 79.1 ± 0.6 | [1,3] shift of a group |